Lowest calculated barriers found (electronic energies, gas phase; products apart; from a machine-learned potential, ±3 kJ/mol)

Reactant: C=CNC(=S)NCOC
Product: C/C=[NH+]\C([S-])=N\COC
Barrier: 166 kJ/mol
Reaction energy: +99 kJ/mol

Reactant: C=CNC(=S)NCOC
Product: C=CN/C(S)=N\COC
Barrier: 177 kJ/mol
Reaction energy: +80 kJ/mol

Reactant: C=CNC(=S)NCOC
Product: C=C/N=C(\[S-])[NH2+]COC
Barrier: 195 kJ/mol
Reaction energy: +108 kJ/mol

Reactant: C=CNC(=S)NCOC
Product: C=CNC(=S)N=C.CO
Barrier: 206 kJ/mol
Reaction energy: +91 kJ/mol

Reactant: C=CNC(=S)NCOC
Product: C/C=N\C(=S)NCOC
Barrier: 324 kJ/mol
Reaction energy: +5 kJ/mol

Reactant: CC(=O)CNC(=S)NCF
Product: CC(=O)CN/C(S)=N\CF
Barrier: 172 kJ/mol
Reaction energy: +78 kJ/mol

Reactant: CC(=O)CNC(=S)NCF
Product: CC(=O)C[NH2+]/C([S-])=N/CF
Barrier: 199 kJ/mol
Reaction energy: +106 kJ/mol

Reactant: CC(=O)CNC(=S)NCF
Product: CC(=O)C/N=C(\[S-])[NH2+]CF
Barrier: 207 kJ/mol
Reaction energy: +127 kJ/mol

Reactant: CC(=O)CNC(=S)NCF
Product: C=NC(=S)NCC(C)=O.F
Barrier: 210 kJ/mol
Reaction energy: +74 kJ/mol

Reactant: CC(=O)CNC(=S)NCF
Product: CC(=O)CNC1=NCS1.F
Barrier: 232 kJ/mol
Reaction energy: +107 kJ/mol

Reactant: CC(=O)CNC(=S)NCF
Product: C/C(O)=C\NC(=S)NCF
Barrier: 283 kJ/mol
Reaction energy: +49 kJ/mol

Reactant: CC(=O)CNC(=S)NCF
Product: C=C(O)CNC(=S)NCF
Barrier: 301 kJ/mol
Reaction energy: +59 kJ/mol